Easiest calculated reactions found for CC(=O)CCOC(C)=O, by partner (electronic energies, gas phase; relative to separate molecules; ±3 kJ/mol)

hydrogen chloride: CC(=O)OCCC(C)(O)Cl, barrier 96 kJ/mol, ΔE -37 kJ/mol
methanethiol: CSC(C)(O)OCCC(C)=O, barrier 168 kJ/mol, ΔE 18 kJ/mol
hydrogen cyanide: CC(=O)OC/C=C(/C)OC=N, barrier 166 kJ/mol, ΔE 13 kJ/mol
hydrogen bromide: CC(=O)CCOC(C)(O)Br, barrier 75 kJ/mol, ΔE 17 kJ/mol
silane: CC(=O)CCOC(C)O[SiH3], barrier 172 kJ/mol, ΔE -97 kJ/mol